Calculated reactions, lowest barriers found (electronic energies, gas phase)

reaction, barrier, reaction energy (kJ/mol)
N#CC[SiH2]C1=CC1 -> C=C=NC1CC1=[SiH2] | 200 ± 2 | 182 ± 2
N#CC[SiH2]C1=CC1 -> C=C=C[SiH2]CC#N | 219 ± 9 | -83 ± 2
N#CC[SiH2]C1=CC1 -> CC=C=[SiH]CC#N | 259 ± 9 | 2 ± 2
N#CC[SiH2]C1=CC1 -> N=C1C[SiH2]C12C=C2 | 261 ± 2 | 103 ± 2
N#CC[SiH2]C1=CC1 -> N=C=C[SiH2]C1=CC1 | 367 ± 2 | 89 ± 2